Loss of ethylene: 12 computed examples (gas phase, no zero-point energy; products apart; closed-shell steps only; machine-learned potential)

barrier, reaction energy in kcal/mol
C/C=C(/CO)OCC | C=C.CCC(=O)CO | 43.5 ± 0.3 | 2.4 ± 0.3
CCO/C(C)=C(/Cl)CN | C=C.CC(=O)C(Cl)CN | 46.0 ± 0.6 | 4.8 ± 0.6
C=C(F)C(CC)C(=O)F | C/C(F)=C\C(=O)F.C=C | 55.2 ± 0.6 | 21.9 ± 0.6
CCC/N=C\CF | C=C.C=NCCF | 58.5 ± 0.5 | 25.2 ± 0.5
CCC(S)=C=C=O | C=C.O=CC#CS | 62.6 ± 0.5 | 36.3 ± 0.5
CCN=C=C=C=S | C=C.N=C=C=C=S | 70.2 ± 0.5 | 24.0 ± 0.5
CCCC(=O)OCO | C=C.C=C(O)OCO | 76.5 ± 0.3 | 53.8 ± 0.3
CCC(F)(C#N)OC(=S)Cl | C=C.N=C=C(F)OC(=S)Cl | 78.0 ± 0.7 | 68.5 ± 0.7
C=CC(C)(O)O | C=C.CC(=O)O | 78.1 ± 0.2 | -0.7 ± 0.2
CCN(SC)C(C)=S | C=C.CSNC(C)=S | 83.2 ± 0.6 | 22.3 ± 0.6
BN(/C=C/N(C)C)CC | BN/C=C/N(C)C.C=C | 92.4 ± 0.7 | 21.8 ± 0.6
C=CC(N)OCF | C=C.N=COCF | 103.7 ± 0.5 | 16.1 ± 0.5